Calculated reactions, lowest barriers found (electronic energies, gas phase; relative to separate molecules; products apart, ions in contact)

Start: CP(C)C1=CC(=O)C=CC1=O.S
  CP(C)C1=CC(=O)C=CC1(O)S   Ea = 33.4 ± 2.2 kcal/mol   ΔE = -6.1 ± 0.9 kcal/mol
  CP(C)C1(S)CC(=O)C=CC1=O   Ea = 47.9 ± 0.8 kcal/mol   ΔE = -15.6 ± 0.8 kcal/mol
  CP(C)[C@@H]1C(=O)C=CC(=O)[C@H]1S   Ea = 49.0 ± 0.8 kcal/mol   ΔE = -15.1 ± 0.8 kcal/mol
  CP(C)C1=CC(=O)CC(S)C1=O   Ea = 49.6 ± 0.9 kcal/mol   ΔE = -16.8 ± 0.8 kcal/mol
  CP(C)C1=CC(=O)C(S)CC1=O   Ea = 49.7 ± 0.9 kcal/mol   ΔE = -17.1 ± 0.8 kcal/mol
Start: CS(=O)C1=CC(=O)C=CC1=O.S
  C[S+](O)C1=C([O-])C=CC(=O)C1S   Ea = 19.6 ± 0.9 kcal/mol   ΔE = 0.7 ± 0.8 kcal/mol
  CS(=O)C1=CC(=O)CC(S)C1=O   Ea = 49.5 ± 0.9 kcal/mol   ΔE = -15.7 ± 0.8 kcal/mol
Start: C=C(C)C1=CC(=O)C=CC1=O.S
  C=C(C)C1=CC(=O)C=CC1(O)S   Ea = 33.6 ± 2.2 kcal/mol   ΔE = -4.6 ± 0.8 kcal/mol
  C/C(CS)=C1/CC(=O)C=CC1=O   Ea = 34.0 ± 0.9 kcal/mol   ΔE = -14.1 ± 0.8 kcal/mol
  C=C(C)C1(S)CC(=O)C=CC1=O   Ea = 45.4 ± 0.9 kcal/mol   ΔE = -10.6 ± 0.9 kcal/mol
  C=C(C)C1=CC(=O)CC(S)C1=O   Ea = 52.0 ± 0.8 kcal/mol   ΔE = -15.9 ± 0.8 kcal/mol
Start: O=C1C=CC(=O)C(OC(F)(F)F)=C1.S
  O=C1C=CC(O)=C/C1=[O+]\C(F)(F)F.[SH-]   Ea = 34.3 ± 2.2 kcal/mol   ΔE = 31.0 ± 2.2 kcal/mol
  O=C1C=CC(O)(S)C=C1OC(F)(F)F   Ea = 34.4 ± 2.2 kcal/mol   ΔE = -3.8 ± 1.0 kcal/mol
  O=C1C=CC(O)(S)C(OC(F)(F)F)=C1   Ea = 38.2 ± 2.2 kcal/mol   ΔE = -7.6 ± 1.0 kcal/mol
  O=C1CC(S)C(=O)C=C1OC(F)(F)F   Ea = 52.1 ± 1.0 kcal/mol   ΔE = -14.0 ± 1.0 kcal/mol
  O=C1C=CC(=O)[C@@H](OC(F)(F)F)[C@@H]1S   Ea = 56.2 ± 2.2 kcal/mol   ΔE = -13.1 ± 1.0 kcal/mol
Start: CC(=O)OC1=CC(=O)C=CC1=O.S
  CC(=O)OC1=CC(O)(S)C=CC1=O   Ea = 32.2 ± 2.2 kcal/mol   ΔE = -4.2 ± 0.9 kcal/mol
  CC(=O)S.O=C1C=CC(=O)C(O)=C1   Ea = 39.8 ± 0.9 kcal/mol   ΔE = -2.5 ± 0.9 kcal/mol
  CC(=O)OC1=CC(=O)CC(S)C1=O   Ea = 49.8 ± 0.9 kcal/mol   ΔE = -15.7 ± 0.9 kcal/mol
  CC(=O)OC1(S)CC(=O)C=CC1=O   Ea = 50.0 ± 2.2 kcal/mol   ΔE = -15.6 ± 0.9 kcal/mol
  CC(=O)OC1=CC(=O)C(S)CC1=O   Ea = 51.9 ± 0.9 kcal/mol   ΔE = -15.8 ± 0.9 kcal/mol
Start: BO.O=C1C=CC(=O)C=C1
  O=C1C=CC(OBO)C=C1   Ea = 14.5 ± 0.7 kcal/mol   ΔE = -47.9 ± 0.7 kcal/mol
  BOC1(O)C=CC(=O)C=C1   Ea = 38.7 ± 0.7 kcal/mol   ΔE = -1.1 ± 0.7 kcal/mol
  O=C1C=CC(OBO)=CC1   Ea = 53.6 ± 0.8 kcal/mol   ΔE = -49.6 ± 0.7 kcal/mol
Start: BO.CN(C)C1=CC(=O)C=CC1=O
  CN(C)C1=CC(=O)C=CC1OBO   Ea = 16.9 ± 0.9 kcal/mol   ΔE = -48.7 ± 0.9 kcal/mol
  CN(C)C1(BO)CC(=O)C=CC1=O   Ea = 26.6 ± 0.9 kcal/mol   ΔE = -20.5 ± 0.9 kcal/mol
  CN(C)C1=CC(=O)CC=C1OBO   Ea = 44.7 ± 0.9 kcal/mol   ΔE = -48.9 ± 0.9 kcal/mol
  CN(C)C1=C(OBO)C=CC(=O)C1   Ea = 51.5 ± 1.2 kcal/mol   ΔE = -44.9 ± 1.0 kcal/mol
  BO[C@@H]1C(=O)C=CC(=O)[C@H]1N(C)C   Ea = 66.1 ± 0.9 kcal/mol   ΔE = 2.7 ± 0.9 kcal/mol
Start: BO.O=CC1=CC(=O)C=CC1=O
  O=CC1(BO)CC(=O)C=CC1=O   Ea = 17.1 ± 0.9 kcal/mol   ΔE = -32.3 ± 0.9 kcal/mol
  O=CC1=CC(=O)C(BO)CC1=O   Ea = 17.5 ± 0.9 kcal/mol   ΔE = -32.0 ± 0.8 kcal/mol
  BOC1(O)C=CC(=O)C(C=O)=C1   Ea = 38.6 ± 0.8 kcal/mol   ΔE = -2.5 ± 0.8 kcal/mol
  O=CC1=C(OBO)C=CC(=O)C1   Ea = 46.0 ± 0.9 kcal/mol   ΔE = -54.5 ± 0.8 kcal/mol
  O=CC1C=C(OBO)C=CC1=O   Ea = 47.7 ± 1.0 kcal/mol   ΔE = -49.2 ± 0.8 kcal/mol
  O=CC1=CC(=O)CC=C1OBO   Ea = 51.1 ± 1.0 kcal/mol   ΔE = -50.4 ± 0.8 kcal/mol
  O=CC1=CC(OBO)=CCC1=O   Ea = 51.6 ± 0.9 kcal/mol   ΔE = -52.1 ± 0.8 kcal/mol
  BOC1CC(=O)C(C=O)=CC1=O   Ea = 55.1 ± 0.9 kcal/mol   ΔE = -8.5 ± 0.8 kcal/mol
Start: BO.O=C1C=CC(=O)C(C(=O)O)=C1
  O=C1C=CC(=O)/C(=C(\O)OBO)C1   Ea = 13.0 ± 1.0 kcal/mol   ΔE = -38.7 ± 0.9 kcal/mol
  BOC(O)(O)C1=CC(=O)C=CC1=O   Ea = 38.4 ± 0.9 kcal/mol   ΔE = -1.8 ± 0.9 kcal/mol
  O=C1C=C(C(=O)O)C(OBO)=CC1   Ea = 45.7 ± 0.9 kcal/mol   ΔE = -53.1 ± 0.9 kcal/mol
  O=C(O)C1=CC(OBO)=CCC1=O   Ea = 47.8 ± 1.0 kcal/mol   ΔE = -52.4 ± 0.9 kcal/mol
  O=C(O)C1C=C(OBO)C=CC1=O   Ea = 47.8 ± 1.0 kcal/mol   ΔE = -51.5 ± 0.9 kcal/mol
  BOC1CC(=O)C=C(C(=O)O)C1=O   Ea = 55.2 ± 0.9 kcal/mol   ΔE = -9.8 ± 0.9 kcal/mol
Start: NO.O=C1C=CC(=O)C=C1
  O=C1C=CC(O)(NO)C=C1   Ea = 33.4 ± 0.7 kcal/mol   ΔE = -8.7 ± 0.7 kcal/mol
  O=C1C=CC(=O)C(NO)C1   Ea = 42.1 ± 0.8 kcal/mol   ΔE = -16.6 ± 0.7 kcal/mol
  NOC1CC(=O)C=CC1=O   Ea = 51.3 ± 0.7 kcal/mol   ΔE = -12.4 ± 0.7 kcal/mol
  NOC1C=C(O)C=CC1=O   Ea = 70.0 ± 0.8 kcal/mol   ΔE = 0.0 ± 0.7 kcal/mol
Start: NC(=O)C1=CC(=O)C=CC1=O.NO
  NC(=O)C1(NO)CC(=O)C=CC1=O   Ea = 39.5 ± 1.0 kcal/mol   ΔE = -14.6 ± 0.9 kcal/mol
  NC(=O)C1=CC(=O)C(NO)CC1=O   Ea = 69.8 ± 2.2 kcal/mol   ΔE = -16.6 ± 0.9 kcal/mol
Start: N#CC1=CC(=O)C=CC1=O.NO
  N#CC1=CC(=O)C(NO)CC1=O   Ea = 38.8 ± 0.9 kcal/mol   ΔE = -16.6 ± 0.9 kcal/mol
  N#CC1=CC(=O)CC(NO)C1=O   Ea = 39.2 ± 0.9 kcal/mol   ΔE = -16.6 ± 0.8 kcal/mol
  N=C(NO)C1=CC(=O)C=CC1=O   Ea = 45.4 ± 0.8 kcal/mol   ΔE = -17.0 ± 0.8 kcal/mol
  N#CC1=CC(=O)C(ON)CC1=O   Ea = 50.2 ± 0.8 kcal/mol   ΔE = -10.6 ± 0.9 kcal/mol
  N#CC1=C(O)C=CC(=O)C1NO   Ea = 55.1 ± 1.0 kcal/mol   ΔE = -16.1 ± 0.9 kcal/mol
  N#CC1=CC(O)=CC(NO)C1=O   Ea = 60.8 ± 1.0 kcal/mol   ΔE = -7.3 ± 0.9 kcal/mol